Lowest calculated barriers found (gas phase, no zero-point energy; relative to separate molecules; products apart, ions in contact; closed-shell steps only)

# CC[C@@](P)(S)[C@H](C)N

| product | barrier (kcal/mol) | reaction energy (kcal/mol) |
|---|---|---|
| CCC1(C(C)N)[PH3]S1 | 37.4 ± 0.6 | 21.8 ± 0.6 |
| CCC(=P)C(C)N.S | 55.5 ± 0.6 | 17.8 ± 0.6 |
| CCC(P)=S.CCN | 66.0 ± 0.6 | 19.9 ± 0.6 |
| CC[C-]([SH2+])C(C)NP | 66.5 ± 0.6 | 61.4 ± 0.6 |
| CC.CC(N)C(P)=S | 74.0 ± 0.6 | 16.3 ± 0.6 |
| C=CN.CCC(P)S | 76.5 ± 0.6 | 21.2 ± 0.6 |
| C[C@H](N)[C@](C)(P)CS | 86.6 ± 0.6 | 0.6 ± 0.6 |

# C[C@@H](O)[C@@]1(C)C=CNC1

| product | barrier (kcal/mol) | reaction energy (kcal/mol) |
|---|---|---|
| C=CO.CC1=CCNC1 | 68.2 ± 0.6 | 28.5 ± 0.6 |
| C=CC1(C)C=CNC1.O | 72.2 ± 0.7 | 16.7 ± 0.6 |
| C[C@H]1O[C@H]2CNC[C@]21C | 78.4 ± 0.6 | 8.7 ± 0.7 |
| CC1C=CNC1.CC=O | 88.3 ± 0.6 | 16.9 ± 0.6 |

# CO[C@H](C)N[C@H](N)OC

| product | barrier (kcal/mol) | reaction energy (kcal/mol) |
|---|---|---|
| CO.COC(C)NC=N | 49.0 ± 0.6 | 11.9 ± 0.6 |
| CO/C=N/C(C)OC.N | 54.5 ± 0.6 | 6.4 ± 0.6 |
| C=CNC(N)OC.CO | 57.3 ± 0.6 | 19.6 ± 0.6 |
| CNC(C)OC.NC=O | 74.1 ± 0.6 | -5.1 ± 0.6 |

# CC(C)(C)[OH+]CCl

| product | barrier (kcal/mol) | reaction energy (kcal/mol) |
|---|---|---|
| C=[O+]C(C)(C)C.Cl | 35.6 ± 0.5 | 3.2 ± 0.5 |
| CC(C)(C)/[O+]=C/Cl.[H][H] | 74.3 ± 0.5 | 22.8 ± 0.5 |
| C[OH+]C(C)(C)CCl | 97.8 ± 0.5 | -4.1 ± 0.5 |

# C[C@@H](N)C[C@@](O)(F)Cl

| product | barrier (kcal/mol) | reaction energy (kcal/mol) |
|---|---|---|
| CC(N)CC(=O)F.Cl | 33.3 ± 0.6 | -1.7 ± 0.6 |
| CC(N)CC(=O)Cl.F | 45.8 ± 0.6 | 1.6 ± 0.6 |
| CC(N)/C=C(/O)F.Cl | 46.2 ± 0.6 | 24.6 ± 0.6 |
| C/C=C/C(O)(F)Cl.N | 61.7 ± 0.6 | 17.6 ± 0.6 |
| C=CCC(O)(F)Cl.N | 76.3 ± 0.6 | 17.8 ± 0.6 |
| C.N=CCC(O)(F)Cl | 88.2 ± 2.1 | 17.8 ± 0.6 |

# CO[C@@]1(C=C=S)C[C@H](N)N1

| product | barrier (kcal/mol) | reaction energy (kcal/mol) |
|---|---|---|
| C#C[S-].COC1=[NH+]C(N)C1 | 29.3 ± 0.7 | 26.3 ± 0.7 |
| C=O.NC1C/C(=C/C=S)N1 | 45.6 ± 0.8 | -3.1 ± 0.7 |
| COC(N)(C=C=S)CC=N | 45.8 ± 0.8 | -7.4 ± 0.7 |
| COC1(C=C=S)CC=N1.N | 57.4 ± 0.7 | 18.2 ± 0.7 |
| C=CN.COC(=N)C=C=S | 64.0 ± 0.7 | 2.8 ± 0.7 |

# O=C=C[N+](=O)[O-].[CH2-][S+](C)C

| product | barrier (kcal/mol) | reaction energy (kcal/mol) |
|---|---|---|
| C=O.CSC.O=C=CN=O | 20.2 ± 0.8 | -43.8 ± 0.7 |
| C=[S+]C.CON([O-])C=C=O | 39.0 ± 2.1 | 9.3 ± 2.1 |

# CCCN1[C@@H]2NC[C@@]1(C)ON2

| product | barrier (kcal/mol) | reaction energy (kcal/mol) |
|---|---|---|
| C.CCCN1[C][C@H]2N[C@@H]1NO2 | 121.7 ± 2.1 | 52.8 ± 0.8 |

# NPC1CC1

| product | barrier (kcal/mol) | reaction energy (kcal/mol) |
|---|---|---|
| CC/C=P/N | 66.0 ± 2.0 | -10.4 ± 0.3 |
| N.P=C1CC1 | 66.1 ± 0.3 | 35.0 ± 0.3 |
| N=PC1CC1.[H][H] | 82.8 ± 0.3 | 32.5 ± 0.4 |
| C1CC1.N=P | 85.6 ± 0.3 | 34.1 ± 0.4 |

# C[C@@H](S)[C@@](C)(O)CC#N

| product | barrier (kcal/mol) | reaction energy (kcal/mol) |
|---|---|---|
| C=C=N.CC(=O)C(C)S | 52.2 ± 0.7 | 37.6 ± 0.6 |
| C/C(=C\C#N)C(C)S.O | 65.1 ± 0.6 | 14.0 ± 0.6 |
| C[C@H]1SC(=N)C[C@]1(C)O | 65.6 ± 0.6 | -4.4 ± 0.6 |
| C/C(S)=C(\C)CC#N.O | 72.2 ± 0.6 | 14.7 ± 0.6 |
| C=C(O)C(C)S.C=C=N | 73.3 ± 0.7 | 48.8 ± 0.6 |

# C#C[C@@H](C)[C@@H](C)[C@@H](O)CC

| product | barrier (kcal/mol) | reaction energy (kcal/mol) |
|---|---|---|
| C#CC(C)/C(C)=C/CC.O | 71.0 ± 0.4 | 12.9 ± 0.4 |
| C=C1[C@@H](C)[C@@H](C)[C@@H](O)[C@@H]1C | 78.7 ± 2.0 | -29.8 ± 0.4 |
| C#CC(C)CC.CCC=O | 91.0 ± 0.4 | 13.2 ± 0.4 |
| C#C[C@@H](C)[C@@H](C)C=O.CC | 92.6 ± 0.4 | 13.9 ± 0.4 |
| C=C1[C@@H](C)[C@@]1(C)[C@@H](O)CC | 104.4 ± 0.4 | 2.5 ± 0.4 |

# C=NCOCCO

| product | barrier (kcal/mol) | reaction energy (kcal/mol) |
|---|---|---|
| C=NC.O=CCO | 46.5 ± 0.5 | 6.6 ± 0.5 |
| C1COCNCO1 | 48.0 ± 0.5 | -10.9 ± 0.5 |
| OCN1CCOC1 | 71.0 ± 0.5 | -13.4 ± 0.5 |
| C=COCN=C.O | 76.2 ± 0.5 | 9.3 ± 0.5 |
| O=CNCCCO | 86.2 ± 0.5 | -35.8 ± 0.5 |
| C=NCOC.C=O | 105.4 ± 0.5 | 21.7 ± 0.5 |